Isomers by computed energy, kcal/mol (gas phase, no zero-point energy; best shapes found; from a machine-learned potential, ±0.5 kcal/mol)

| isomer | energy |
|---|---|
| N=C1O[SiH2]C=C1Br | 0.0 |
| N#C/C(Br)=C\[SiH2]O | 3.5 |
| N#CO[SiH2]/C=C/Br | 18.7 |
| Nc1o[siH]cc1Br | 20.6 |

---

| isomer | energy |
|---|---|
| C=C(BO)CC | 0.0 |
| OBC1CCC1 | 10.1 |
| CCC1CB1O | 18.6 |
| CCC1(C)BO1 | 25.6 |